Substituent effects on [R]CC(=O)C[O-], calculated (electronic energies, gas phase; products in contact; closed-shell steps only; lowest routes found)

R = 4-chlorophenyl: O=C(C[O-])Cc1ccc(Cl)cc1 → O=C1CO1.[CH2-]c1ccc(Cl)cc1

barrier, reaction energy (kcal/mol)
R = formyl, 38.4 ± 0.4, 21.5 ± 0.3
R = methylsulfonyl, 42.6 ± 0.7, 36.4 ± 0.6
R = 4-chlorophenyl, 43.2 ± 0.8, 36.5 ± 0.8
R = difluoromethyl, 53.8 ± 0.6, 47.8 ± 0.6
R = methylthio, 57.0 ± 0.5, 51.6 ± 0.5
R = phenoxy, 67.4 ± 0.5, 59.3 ± 0.5